[R]C#C with silane (addition): computed barriers against R (gas phase, no zero-point energy; relative to separate molecules; closed-shell steps only; lowest routes found; machine-learned potential)

R = aminomethyl: C#CCN.[SiH4] → NC/C=C/[SiH3]

| R | barrier (kcal/mol) | reaction energy (kcal/mol) |
|---|---|---|
| dimethylamino | 40.8 ± 0.4 | -52.8 ± 0.4 |
| hydroxymethyl | 51.7 ± 0.3 | -45.2 ± 0.3 |
| H | 51.9 ± 0.3 | -44.3 ± 0.2 |
| difluoromethyl | 52.0 ± 2.0 | -49.1 ± 0.4 |
| aminomethyl | 52.2 ± 0.3 | -43.9 ± 0.3 |
| cyclopropyl | 52.7 ± 0.4 | -42.8 ± 0.4 |
| trimethylsilyl | 55.4 ± 0.5 | -34.2 ± 0.5 |